Retro-[4+2] cycloaddition, calculated barrier and reaction energy (electronic energies, gas phase; products apart; closed-shell steps only)

barrier, reaction energy in kcal/mol
- CC1=NC2C=C2O1 → CC#N.O=C1C=C1: 13 ± 1, -23 ± 1
- C[C@@H]1COC2=C(Cl)[C@@H]21 → C=CC.O=C1C=C1Cl: 24 ± 1, -10 ± 1
- COC1(O)NCC=C(C)S1 → C=CC(C)=S.COC(=N)O: 34 ± 1, 17 ± 1
- CC1=CNC(C)(C)NS1 → CC(=S)C=N.CC(C)=N: 42 ± 1, 20 ± 1
- C[C@@H]1CN(C)[C@H](C)N=N1 → C/C=N/N=C/C.C=NC: 48 ± 1, 20 ± 1
- CSC1(C)CC(Br)=NCO1 → C=NC(=C)Br.CSC(C)=O: 53 ± 1, 27 ± 1
- COC1=C=C(OC)NN=C1 → C#N.COC#CC(=N)OC: 53 ± 1, 16 ± 1
- CN1CCCC(Br)=C1N → C=C.C=C(Br)/C(N)=N/C: 57 ± 1, 35 ± 1
- O=C1C=NOC(OCO)C1 → C=COCO.O=C=CN=O: 58 ± 1, 54 ± 1
- CC1=COC(C)=C(C)O1 → CC#CC.CC(=O)C=O: 68 ± 1, 25 ± 1
- CC1=COC(C)=C(C)O1 → C#CC.CC(=O)C(C)=O: 68 ± 1, 21 ± 1
- C[C@@H]1CN(C)[C@H](C)N=N1 → C/C=N\N=C\C.C=NC: 73 ± 2, 22 ± 1